Calculated reactions (electronic energies, gas phase; ±3 kJ/mol)

product, barrier (kJ/mol)

From C=C[C@@](C)(O)[C@@](C)(O)Cl
C=CC(C)(O)C(C)=O.Cl	154
C/C=C(/C)O.CC(=O)Cl	189
C/C=C(\C)O.CC(=O)Cl	197
C/C=C(\C)O.C=C(O)Cl	290
C=CC(=C)C(C)(O)Cl.O	311
C[C@@]1(O)CCO[C@@]1(C)Cl	330
C.C=CC(=O)C(C)(O)Cl	367